Isomers by computed energy, kcal/mol (gas phase, no zero-point energy; best shapes found; ±0.8 kcal/mol)

N#C[C@H]1CC=C[C@H]2C=CC[C@H]21  0.0
C#CC[C@@H]1C=CCC[C@@H]1C#N  29.0
N#C[C@H]1CC[C@@H]2C=CCC1=C2  46.3
C#CCC1C=CCCC1=C=N  56.0
C#CCC(C=C=N)/C=C\C=C  76.1
C#CC/C=C/C1CCC=C=N1  91.3

---

S=C([S-])C1=[N+](S)CCCC1  0.0
S=C(S)C1=[N+]([S-])CCCC1  0.5
S=C(S)C1=CCCCN1S  0.9
SC(S)=C1C=CCCN1S  5.7
SC1(S)SN2CCCC=C21  12.4

---

CC(=O)[C@@H]1C=CCC[C@H]1CCl  0.0
O=CC[C@@H]1C=CCC[C@H]1CCl  7.8
ClC[C@@H]1CCC=C[C@H]1[C@@H]1CO1  28.4

---

ClCC1C=CCCC1  0.0
CC/C=C\C=C\CCl  17.8
C=CCC(C=C)CCl  22.9